Loss of ethane: 12 computed examples (gas phase, no zero-point energy; products apart; closed-shell steps only; from a machine-learned potential)

barrier, reaction energy in kcal/mol
- CCC1(O)CCN=C1N → CC.NC1=C(O)CC=N1: 82 ± 1, 29 ± 1
- CCC(C)(C)O[SiH3] → C=C(C)O[SiH3].CC: 111 ± 1, 21 ± 1
- C=NC(CC)NC(=O)CN → C=N/C=N/C(=O)CN.CC: 103 ± 1, 29 ± 1
- CCC(O)N[SiH3] → CC.O/C=N\[SiH3]: 96 ± 1, 14 ± 1
- C=CNC(C)(CC)CO → C=C/N=C(\C)CO.CC: 96 ± 1, 14 ± 1
- CCC1(O)CCN=C1N → CC.NC1=NCCC1=O: 87 ± 1, 10 ± 1
- CC/C(N)=N\CCF → CC.N=C=NCCF: 98 ± 1, 22 ± 1
- CCC(C)(C)BO → C=C(C)BO.CC: 81 ± 2, 17 ± 1
- CCC([SiH3])/C(Cl)=C(\C)OC → C=C(OC)/C(Cl)=C/[SiH3].CC: 72 ± 2, 15 ± 1
- CCC(O)N[SiH3] → CC.O/C=N/[SiH3]: 94 ± 1, 10 ± 1
- C=C(Br)C(N)(C=O)CC → C=C(Br)C(=N)C=O.CC: 109 ± 1, 17 ± 1
- CCC1(C)CNCN1 → CC.CC1=NCNC1: 99 ± 1, 11 ± 1